Calculated reaction energies (gas phase, no zero-point energy; relative to separate molecules; from a machine-learned potential, ±5 kJ/mol)

C=C=C.O=[O+][O-]

| product | reaction energy (kJ/mol) | kind |
|---|---|---|
| C=C1COOO1 | -283 | [3+2] cycloaddition |